Computed activation energies (electronic energies, gas phase; relative to separate molecules; closed-shell steps only)

Reactions of C/C=C/C=N/O.CCC(C)SP
* C[C@H]([C@H](C)/C=C\NO)[C@@H](C)SP, activation energy 56.5 ± 0.8 kcal/mol  (addition)

* * *

Reactions of C=C1CNC(CC)=C(C)O1
* C=C=C.CCC(=N)C(C)=O, activation energy 70.4 ± 0.7 kcal/mol  (retro-[4+2] cycloaddition)
* CCC1=C(C)OC2(C)CN12, activation energy 74.7 ± 0.7 kcal/mol
* C=C(C)OC1(C)N=C1CC, activation energy 88.4 ± 2.1 kcal/mol

* * *

Reactions of CC(F)=C1CC2(CS2)C1
* CC(F)=C1CC(=CS)C1, activation energy 55.9 ± 2.1 kcal/mol
* C=C1CC(=S)CC1(C)F, activation energy 58.3 ± 0.6 kcal/mol
* C/C(F)=C1\C=C(CS)C1, activation energy 59.5 ± 0.6 kcal/mol
* C=C1C/C(=C(/C)F)CS1, activation energy 61.9 ± 2.1 kcal/mol
* C=C1CC(=C)C(C)(F)S1, activation energy 63.5 ± 2.1 kcal/mol

* * *

Reactions of C/C=C/N=O.CC(=O)ONS
* CC(=O)ON(S)C(C)CN=O, activation energy 41.6 ± 0.8 kcal/mol  (addition)

* * *

Reactions of C=C(Cl)CONCS
* C=NOCC(=C)Cl.S, activation energy 50.7 ± 0.6 kcal/mol  (loss of hydrogen sulfide)
* C=C(Cl)COCNS, activation energy 55.2 ± 0.6 kcal/mol
* C=C(Cl)CO.N=CS, activation energy 57.8 ± 0.6 kcal/mol
* C#CCONCS.Cl, activation energy 75.6 ± 0.6 kcal/mol  (loss of hydrogen chloride)

* * *

Reactions of C=C(C)N(O)SC
* C=C(C)N=O.CS, activation energy 52.6 ± 0.5 kcal/mol  (loss of methanethiol)
* CSN1OC1(C)C, activation energy 66.6 ± 0.5 kcal/mol

* * *

Reactions of C#C[C@@](C=O)(SC)[C@H](N)CO
* C#C[C@@]1(SC)[C@H](N)CO[C@@H]1O, activation energy 35.2 ± 0.8 kcal/mol
* C=C=C(C=O)C(N)CO.C=S, activation energy 44.9 ± 0.8 kcal/mol
* C#CC(=C=O)C(N)CO.CS, activation energy 66.1 ± 2.1 kcal/mol  (loss of methanethiol)
* C#C[C@@](C=O)(SC)[C@H]([NH3+])[CH-]O, activation energy 70.7 ± 0.8 kcal/mol  ([1,3] hydrogen shift)
* CS[C@]1(C=O)C=COC[C@H]1N, activation energy 81.5 ± 0.8 kcal/mol

* * *

Reactions of CCN/C(F)=C(/C#CN)NN
* CC/N=C(\F)C(=N)C#CN.N, activation energy 29.2 ± 0.8 kcal/mol  (loss of ammonia)
* CC[NH2+]/C(F)=C(/C#CN)[N-]N, activation energy 44.5 ± 0.8 kcal/mol  ([1,4] hydrogen shift)
* CCN/C(F)=C(/[C-]=C=N)[NH2+]N, activation energy 56.6 ± 0.8 kcal/mol  ([1,5] hydrogen shift)

* * *

Reactions of CC1=C(O)ONC2C(C)=C12
* CC(=C=C(C)C(=O)O)C=N, activation energy 5.5 ± 0.7 kcal/mol
* CC(=C=O)C1=C(C)C1NO, activation energy 44.0 ± 0.7 kcal/mol
* CC1=C2NOC(O)C(C)=C12, activation energy 59.9 ± 0.8 kcal/mol  ([1,5] hydrogen shift)

* * *

Reactions of CCC(N)(O)N(C)C
* CCC(N)=O.CNC, activation energy 36.9 ± 0.6 kcal/mol  (loss of dimethylamine)
* CCC(=O)N(C)C.N, activation energy 38.7 ± 0.6 kcal/mol  (loss of ammonia)
* CCC(=N)N(C)C.O, activation energy 39.6 ± 0.6 kcal/mol  (loss of water)
* CCC(=N)O.CNC, activation energy 54.6 ± 0.6 kcal/mol  (loss of dimethylamine)
* CC.CN(C)C(N)=O, activation energy 68.8 ± 0.6 kcal/mol  (loss of ethane)
* C/C=C(/O)N(C)C.N, activation energy 73.3 ± 0.6 kcal/mol  (loss of ammonia)

* * *

Reactions of CC(=N)[C@@](C)(F)[C@H](C)O
* C/C(N)=C(/C)F.CC=O, activation energy 37.2 ± 0.6 kcal/mol  (loss of acetaldehyde)
* C.C[C@H](O)[C@](C)(F)C#N, activation energy 101.8 ± 0.7 kcal/mol  (loss of methane)

* * *

Reactions of N#CC=[B-](O)O
* N#CCB([O-])O, activation energy 37.5 ± 0.4 kcal/mol  ([1,3] hydrogen shift)
* C#CN=[B-](O)O, activation energy 64.5 ± 0.4 kcal/mol  ([1,3] shift of a group)
* OB(O)C1[C-]=N1, activation energy 69.3 ± 0.4 kcal/mol  (ring closure (ring of 3))
* N=C=C=[B-](O)O, activation energy 96.6 ± 0.8 kcal/mol